Calculated relative energies of isomers, kcal/mol (gas phase, electronic energies; best shapes found; machine-learned potential, ±0.6 kcal/mol)

isomer,energy
C=C1[SiH2]OC[C@H](C)[C@@H]1Cl,0
C=C([SiH3])[C@@H](Cl)[C@H](C)C=O,41
C=C([SiH3])C(Cl)C(=C)CO,53
C=C([SiH3])[C@@H](Cl)[C@@]1(C)CO1,57